Isomers, calculated energies in kcal/mol (electronic energies, gas phase; best shapes found; ±0.7 kcal/mol)

O=C(O)CO < OC=C(O)O < OC1(O)CO1
0, 27, 33

CC(=O)/[NH+]=C/CC(F)(F)F < CC(=[OH+])/N=C\CC(F)(F)F < CC(=[OH+])/N=C/CC(F)(F)F ≈ CC1=[NH+]C(CC(F)(F)F)O1 < C=C(O)/[NH+]=C/CC(F)(F)F
0, 6, 7, 7, 8